Calculated reactions, lowest barriers found (gas phase, no zero-point energy; reactants and products apart; closed-shell steps only; machine-learned potential)

**C#CC(=S)N=C.C/C=C(/O)SS**
- C=NC(=S)C(=C)C(C)C(=O)SS: activation energy 19 ± 1 kcal/mol, energy change -60 ± 1 kcal/mol  (addition)
- C=C=C(N=C)SSS/C(O)=C\C: activation energy 32 ± 1 kcal/mol, energy change -27 ± 1 kcal/mol  (addition)

**CO/C(P)=C\SC(=N)N**
- COC(P)C=S.N#CN: activation energy 47 ± 1 kcal/mol, energy change 21 ± 1 kcal/mol
- CO/C(P)=C\[SH+]C(=N)[NH-]: activation energy 62 ± 1 kcal/mol, energy change 52 ± 1 kcal/mol  ([1,3] hydrogen shift)

**FCC1=CCN1.O=C1PC1F**
- FC[C@@]1(OC2=P[C@H]2F)CCN1: activation energy 13 ± 1 kcal/mol, energy change -32 ± 1 kcal/mol  (addition)
- FC[C@@H]1NC[C@H]1OC1=P[C@H]1F: activation energy 26 ± 1 kcal/mol, energy change -28 ± 1 kcal/mol  (addition)
- F/C=C1\NC[C@@H]1O[C@@H]1P[C@@H]1F: activation energy 38 ± 1 kcal/mol, energy change -20 ± 1 kcal/mol  (addition)

**BCOC#CS**
- B=C.O=C=CS: activation energy 37 ± 1 kcal/mol, energy change -5 ± 1 kcal/mol
- [BH2-]1C[O+]=C=CS1: activation energy 43 ± 1 kcal/mol, energy change -10 ± 1 kcal/mol
- BC[O+]=C=C[S-]: activation energy 43 ± 1 kcal/mol, energy change 18 ± 1 kcal/mol  ([1,2] hydrogen shift)
- [BH2-]=COC=C=[SH+]: activation energy 56 ± 1 kcal/mol, energy change 29 ± 2 kcal/mol  ([1,3] hydrogen shift)

**NNC1=CCNN[SiH2]1**
- N/N=C1/CCNN[SiH2]1: activation energy 58 ± 1 kcal/mol, energy change -6 ± 1 kcal/mol  ([1,3] hydrogen shift)
- N=C/C=C(/NN)[SiH2]N: activation energy 68 ± 1 kcal/mol, energy change -22 ± 1 kcal/mol
- NNC1=C[CH-][NH2+]N[SiH2]1: activation energy 82 ± 1 kcal/mol, energy change 49 ± 1 kcal/mol  ([1,2] hydrogen shift)
- NN=C=CCNN[SiH3]: activation energy 83 ± 1 kcal/mol, energy change 31 ± 1 kcal/mol

**CCCC(O)(CC)CCP**
- CC/C=C(/CC)CCP.O: activation energy 71 ± 1 kcal/mol, energy change 14 ± 1 kcal/mol  (loss of water)
- CC.CCCC(=O)CCP: activation energy 86 ± 1 kcal/mol, energy change 8 ± 1 kcal/mol  (loss of ethane)
- CCC.CCC(=O)CCP: activation energy 86 ± 1 kcal/mol, energy change 7 ± 1 kcal/mol
- CCCC(=O)CC.CCP: activation energy 87 ± 1 kcal/mol, energy change 8 ± 1 kcal/mol
- C=P.CCCC(C)(O)CC: activation energy 90 ± 2 kcal/mol, energy change 23 ± 1 kcal/mol
- C.C=CC(O)(CC)CCP: activation energy 96 ± 2 kcal/mol, energy change 21 ± 1 kcal/mol  (loss of methane)
- CC/C=C(\O)CC.CCP: activation energy 110 ± 1 kcal/mol, energy change 19 ± 1 kcal/mol

**O=CCC1C=CCOC1**
- C=COC1C=CCOC1: activation energy 54 ± 1 kcal/mol, energy change 18 ± 1 kcal/mol  ([3,3] sigmatropic shift)
- C=C/C=C\CC=O.C=O: activation energy 59 ± 1 kcal/mol, energy change 30 ± 1 kcal/mol  (retro-[4+2] cycloaddition)
- O/C=C/C1C=CCOC1: activation energy 69 ± 1 kcal/mol, energy change 9 ± 1 kcal/mol  ([1,3] hydrogen shift)
- C=CCC(C=O)CC=O: activation energy 71 ± 1 kcal/mol, energy change 2 ± 1 kcal/mol
- C1=C[C@@H]2COC[C@@H](C2)O1: activation energy 73 ± 1 kcal/mol, energy change -4 ± 1 kcal/mol
- O=C1C[C@@H]2COC[C@H]1C2: activation energy 74 ± 1 kcal/mol, energy change -20 ± 1 kcal/mol
- C=C(/C=C\CO)CC=O: activation energy 75 ± 1 kcal/mol, energy change 14 ± 1 kcal/mol
- C1=CCOCC1.C=C=O: activation energy 77 ± 1 kcal/mol, energy change 23 ± 1 kcal/mol  (loss of ketene)

**COC1C=NC1.CON(C)PC**
- CO[C@@H]1CN[C@H]1P(C)N(C)OC: activation energy 36 ± 1 kcal/mol, energy change -25 ± 1 kcal/mol  (addition)

**CCC(=N)ONC(C)C**
- CC(C)=N.CCC(N)=O: activation energy 38 ± 1 kcal/mol, energy change -37 ± 1 kcal/mol
- CC(C)=N.CCC(=N)O: activation energy 58 ± 1 kcal/mol, energy change -26 ± 1 kcal/mol
- CC1CN1.CCC(=N)O: activation energy 69 ± 1 kcal/mol, energy change -5 ± 1 kcal/mol
- C/C=C(/N)ONC(C)C: activation energy 75 ± 1 kcal/mol, energy change 12 ± 1 kcal/mol  ([1,3] hydrogen shift)

**C=C/C(=C\C#CC(C)C)CC**
- CCC1=CCC(C(C)C)=C=C1: activation energy 41 ± 1 kcal/mol, energy change 13 ± 1 kcal/mol  (ring closure (ring of 6))

**CB(C)[C@@H](N)[C@@H](C)N**
- C[BH-](C)/[NH+]=C/C(C)N: activation energy 49 ± 1 kcal/mol, energy change -1 ± 1 kcal/mol
- C[B-](C)=C(N)C(C)[NH3+]: activation energy 52 ± 1 kcal/mol, energy change 41 ± 1 kcal/mol  ([1,3] hydrogen shift)

**C/C=C(\Br)NC.C=C1CCO1**
- C/C=C(\Br)N(C)C1(C)CCO1: activation energy 44 ± 1 kcal/mol, energy change -23 ± 1 kcal/mol  (addition)